Calculated relative energies of isomers, kcal/mol (gas phase, no zero-point energy; best shapes found; from a machine-learned potential, ±0.6 kcal/mol)

| isomer | energy |
|---|---|
| CCC/C=N/O | 0 |
| CCC/C=N\O | 0 |
| ON1CCCC1 | 2 |
| CCC/C=[NH+]/[O-] | 12 |
| CCCCN=O | 16 |

| isomer | energy |
|---|---|
| CC(=O)NB1C=CCC1 | 0 |
| C#CCCBNC(C)=O | 42 |
| C#CCCB/N=C(\C)O | 55 |
| C[C@]1(O)C=C2C[C@@H]2BN1 | 56 |
| CC1(O)C=C=CCBN1 | 56 |

| isomer | energy |
|---|---|
| CS(=O)C/C(CO)=N/O | 0 |
| CS(=O)C/C(CO)=N\O | 3 |
| CS(=O)CC(C=O)NO | 11 |
| CS(=O)CC(CO)N=O | 22 |
| C[S+](O)[CH-]C(CO)N=O | 47 |
| [CH2-][S+](O)CC(CO)N=O | 53 |

| isomer | energy |
|---|---|
| N#C/C(Cl)=N\CCO | 0 |
| N#CC(O)(Cl)N1CC1 | 13 |
| OC1(N2CC2)N=C1Cl | 44 |

| isomer | energy |
|---|---|
| O/N=C(/CBr)C1CC1 | 0 |
| O/N=C(\CBr)C1CC1 | 0 |
| O=NCC/C=C/CBr | 11 |
| O=NC(CBr)C1CC1 | 17 |
| C/C(C1CC1)=[N+](\[O-])Br | 25 |

| isomer | energy |
|---|---|
| CC(=O)C(Cc1ccc(C#N)cc1)N=O | 0 |
| N#Cc1ccc(CC(CC=O)N=O)cc1 | 4 |
| N#Cc1ccc(C/C(=C/CO)N=O)cc1 | 13 |
| N#Cc1ccc(C[C@H](N=O)[C@H]2CO2)cc1 | 27 |